Computed reactions and their energies (gas phase, no zero-point energy; reactants and products apart; closed-shell steps only; ±0.6 kcal/mol)

**CC(C=O)[Si](C)(C)C**

| product | reaction energy (kcal/mol) | kind |
|---|---|---|
| C/C=C/O[Si](C)(C)C | -14.9 | [1,3] shift of a group |
| CC=C=O.C[SiH](C)C | +33.3 |  |
| C/C(=C/O)[Si](C)(C)C | +8.4 | [1,3] hydrogen shift |
| C=C[Si](C)(C)C.C=O | +34.4 | loss of formaldehyde |

---

**C1=C[SiH2]COCC1**

| product | reaction energy (kcal/mol) | kind |
|---|---|---|
| C[SiH]1C=CCCO1 | -51.6 |  |
| C=C/C=C\[SiH2]CO | +6.5 |  |
| COC/C=C\C=[SiH2] | +36.2 |  |
| C[SiH2]/C=C\CC=O | -9.5 |  |
| C#CCCOC[SiH3] | +35.2 |  |
| CC1C=C[SiH2]CO1 | -5.7 |  |

---

**BSC1=NCC1C**

| product | reaction energy (kcal/mol) | kind |
|---|---|---|
| BC(C)CN=C=S | +0.9 |  |
| BS/C(=C\C)N=C | +2.4 | ring opening |
| BS/C(=C/C)N=C | +1.2 | ring opening |
| B=S.CC1C=NC1 | +9.2 |  |

---

**CC(=O)CC(C=O)CCCO**

| product | reaction energy (kcal/mol) | kind |
|---|---|---|
| CC1(O)CC(CCCO)=CO1 | +3.5 |  |
| CC1=C[C@@H](CCCO)[C@H](O)O1 | +3.7 |  |
| C=C(O)CC(C=O)CCCO | +11.6 | [1,3] hydrogen shift |
| CC(=O)C/C(=C\O)CCCO | +8.0 | [1,3] hydrogen shift |
| CC(=O)CC=C=O.CCCO | +23.1 |  |
| C=O.CCC(C=O)CC(C)=O | +18.5 | loss of formaldehyde |

---

**C=[N+]=[N-].CC(=O)OO**

| product | reaction energy (kcal/mol) | kind |
|---|---|---|
| C=O.CC(=O)O.N#N | -110.2 | loss of formaldehyde |
| CC1(OO)N=NCO1 | -9.8 | [3+2] cycloaddition |

---

**O=CCCC(F)(F)F**

| product | reaction energy (kcal/mol) | kind |
|---|---|---|
| O/C=C/CC(F)(F)F | +7.2 | [1,3] hydrogen shift |
| F.O=CCC=C(F)F | +31.6 | loss of hydrogen fluoride |
| C=CC(F)(F)F.[C-]#[O+].[H][H] | +39.3 |  |
| O=C=CCC(F)(F)F.[H][H] | +35.6 | loss of hydrogen |
| C=CC(F)(F)F.C=O | +34.1 | loss of formaldehyde |
| C=COCC(F)(F)F | +20.3 | [1,3] shift of a group |
| O=CCC(F)(F)CF | +14.4 |  |

---

**O=CC(CCl)C1CC1**

| product | reaction energy (kcal/mol) | kind |
|---|---|---|
| C=C(C=O)C1CC1.Cl | +13.2 | loss of hydrogen chloride |
| O=CCC/C=C\CCl | -6.7 |  |
| C/C=C/C(C=O)CCl | -7.1 |  |
| O=CCC(Cl)C1CC1 | -1.0 |  |
| C=CCC(C=O)CCl | -5.6 |  |
| C=C(C)C(C=O)CCl | -7.8 |  |
| CC/C=C(\C=O)CCl | -9.8 |  |
| C1=CC1.O/C=C\CCl | +58.7 |  |
| CC/C=C(/C=O)CCl | -11.8 |  |
| C=O.Cl/C=C/C1CC1 | +31.1 | loss of formaldehyde |
| ClCCC1CC1.[C-]#[O+] | -0.8 | loss of carbon monoxide |
| Cl/C=C/C1CC1.[CH]O | +88.1 |  |
| ClC[C@@H]1[CH-][OH+][C@H]2C[C@H]21 | +78.5 |  |
| C=C/C=C\CCl.C=O | +22.0 | loss of formaldehyde |

---

**CNCC1=CC1.O=C1BOC1F**

| product | reaction energy (kcal/mol) | kind |
|---|---|---|
| CN/C=C1/C[C@@H]1[C@@]1(O)BO[C@@H]1F | -40.7 | addition |
| CNCC1=C[C@@H]1[C@@]1(O)BO[C@@H]1F | -24.2 | addition |
| CNCC1(/[O+]=C2\[BH-]3OC32F)CC1 | -20.1 |  |